Computed reactions, easiest found (electronic energies, gas phase; reactants and products apart; machine-learned potential)

product, barrier, reaction energy (kcal/mol)

Reactions of N/N=C1/CSN1.O=C1CCPO1
NN(C1CSN1)P1CCC(=O)O1	49.7 ± 0.8	-23.4 ± 0.8
Reactions of C=C([SiH3])CS.OCP1CC1
CC([SiH3])(CS)OCP1CC1	47.0 ± 0.7	-13.7 ± 0.7
[SiH3]C(CS)COCP1CC1	54.4 ± 0.7	-15.4 ± 0.7
C=C(CS)[SiH2]P(CC)CO	56.1 ± 2.1	-33.0 ± 0.7
C=C([SiH3])CSP(CC)CO	57.2 ± 0.7	-38.1 ± 0.7
C=C(CS)[SiH2]O.CP1CC1	64.3 ± 0.7	-48.2 ± 0.7
Reactions of C[C@H](O)S[C@H](C)F
CC(F)S.CC=O	48.0 ± 0.5	+14.9 ± 0.5
C=CSC(C)O.F	55.6 ± 0.5	+15.9 ± 0.5
C=CSC(C)F.O	71.5 ± 0.5	+16.8 ± 0.5
CC(O)F.CC=S	77.9 ± 0.5	+15.6 ± 0.5
C=CF.CC(O)S	78.0 ± 0.5	+26.9 ± 0.5